Isomers, calculated energies in kcal/mol (gas phase, no zero-point energy; best shapes found; machine-learned potential, ±0.6 kcal/mol)

isomer,energy
BN(C)/C=C/CC,0.0
[BH3-][N+](=C)/C=C/CC,32.1
C[NH+]1[BH2-]C1C1CC1,34.6
[BH3-]/[N+](C)=C\C1CC1,35.0
[BH3-][N+](C)=C=CCC,44.2

isomer,energy
CC(C)CC(=O)CC=O,0.0
C=C(CC(C)C)OC=O,3.1
C=C(O)CC(C)CC=O,9.7
CC(C)/C=C1/COCO1,17.9

isomer,energy
C=C1CC=C(F)C1C=O,0.0
C=C(/C=C/F)CC=C=O,15.3
C=C1CC=C2O[C@@H](F)[C@H]12,28.6
C[C@]12C=C[C@]13O[C@@H](F)[C@H]23,66.9

isomer,energy
ONCCC1=NNCCO1,0.0
C=CNNC(=O)CCNO,0.9
OCCN/N=C1/CCNO1,8.1
O=CCN/N=C/CCNO,15.5
C=N/N=C(/CCNO)OC,19.7
OCCNN=C=CCNO,35.3

isomer,energy
CC#CC(=O)SC,0.0
CC#CC(=S)OC,13.2
C=C=C=C(S)OC,35.9
C=CC1=C(OC)S1,41.9

isomer,energy
CC(CCC=S)=C1CC1,0.0
CCC(C)(C=S)C1=CC1,14.8
C[C@@]1(C2=CC2)CC[C@@H]1S,16.6
CCC(S)C(C)=C1C=C1,20.2